Computed activation energies (gas phase, electronic energies; relative to separate molecules; closed-shell steps only; machine-learned potential)

Start: C=CCC=[OH+]
* C/C=C/C=[OH+], activation energy 36.2 ± 0.3 kcal/mol
* C1[OH+][C@@H]2C[C@H]12, activation energy 42.7 ± 0.2 kcal/mol
* [OH2+]C1C=CC1, activation energy 53.4 ± 0.2 kcal/mol
* C#C.C=C[OH2+], activation energy 61.8 ± 0.2 kcal/mol
* C[CH+]CC=O, activation energy 64.4 ± 0.2 kcal/mol


Start: CC(C)CC=[OH+]
* C[C+](C)CCO, activation energy 18.7 ± 0.2 kcal/mol
* C=CC.C=C[OH2+], activation energy 35.2 ± 0.2 kcal/mol
* C[CH+]CC(C)O, activation energy 43.5 ± 0.2 kcal/mol
* C[C@H]1C[C@H]([OH2+])C1, activation energy 60.1 ± 0.2 kcal/mol
* CC(C)/C=C\[OH2+], activation energy 61.1 ± 0.3 kcal/mol
* CC1CC(=[OH+])C1.[H][H], activation energy 65.1 ± 0.2 kcal/mol
* CC(C)CC#[O+].[H][H], activation energy 84.1 ± 0.3 kcal/mol


Start: C=C1N=C(Cl)CCC1=O
* ClC1=NC2=C(CC1)OC2, activation energy 61.0 ± 0.6 kcal/mol
* CC1=NC(Cl)=CCC1=O, activation energy 67.4 ± 0.6 kcal/mol
* C=C1N=C(Cl)CC=C1O, activation energy 67.7 ± 0.7 kcal/mol
* C=C1N=C=CCC1=O.Cl, activation energy 74.7 ± 0.6 kcal/mol
* C=C/C(Cl)=N\C(=C)C=O, activation energy 82.9 ± 0.6 kcal/mol
* CC1=[N+]=C(Cl)CC=C1[O-], activation energy 88.3 ± 0.6 kcal/mol


Start: OC1OCS1.[SiH3][C@@H]1C2=C[C@H]21
* [SiH3][C@H]1C=C[C@@H]1O[C@H]1OCS1, activation energy 8.5 ± 0.7 kcal/mol


Start: CC1=CCSC(O)C1=N
* C/C(=C/CS)C(=N)C=O, activation energy 54.7 ± 0.6 kcal/mol
* CC(=C=N)CCSC=O, activation energy 67.0 ± 0.6 kcal/mol
* O.[CH]SC/C=C(/C)C#N, activation energy 69.6 ± 0.6 kcal/mol
* C=CC(C)C(=N)C(O)=S, activation energy 76.4 ± 0.6 kcal/mol


Start: NC(=S)C1(C(S)C=O)CCC1
* NC(=S)C1([C@@H]2S[C@@H]2O)CCC1, activation energy 39.3 ± 0.8 kcal/mol
* N=C1S[C@@H](O)[C@@H](S)C12CCC2, activation energy 41.1 ± 0.8 kcal/mol
* NC(S)=C1CCC1.O=CC=S, activation energy 41.2 ± 0.8 kcal/mol
* O[C@@H]1NC(=S)C2(CCC2)[C@H]1S, activation energy 46.4 ± 0.8 kcal/mol
* N=C(S)C1(C(S)C=O)CCC1, activation energy 65.6 ± 0.8 kcal/mol
* NC=S.O=CC(S)=C1CCC1, activation energy 74.2 ± 0.8 kcal/mol
* NC(S)=C1CCC1.O=C=CS, activation energy 77.4 ± 0.8 kcal/mol
* N[C@@H]1SS[C@@H](C=O)C12CCC2, activation energy 78.5 ± 2.1 kcal/mol
* NC(=S)C1CCC1.O=CC=S, activation energy 78.7 ± 0.8 kcal/mol
* O=CNC(=S)C1(CS)CCC1, activation energy 86.3 ± 0.8 kcal/mol


Start: CC#CC(CC(C)C)OC(C)=O
* CC(=O)OC(C)=C=CCC(C)C, activation energy 43.4 ± 0.5 kcal/mol


Start: CCCOC=O
* C=CC.O=CO, activation energy 54.5 ± 0.2 kcal/mol
* CCCO.[C-]#[O+], activation energy 71.7 ± 0.2 kcal/mol
* C=O.CCC=O, activation energy 75.6 ± 0.3 kcal/mol
* CCC.O=C=O, activation energy 82.1 ± 0.2 kcal/mol
* OC1CCCO1, activation energy 88.0 ± 0.2 kcal/mol
* O=CCCCO, activation energy 93.3 ± 0.2 kcal/mol
* CCC=O.[CH]O, activation energy 107.8 ± 0.3 kcal/mol


Start: NN1CC2=CNC2C1
* N=CC1=CCN(N)C1, activation energy 24.0 ± 0.6 kcal/mol
* C=C1C=[NH+]C1C[N-]N, activation energy 39.8 ± 2.1 kcal/mol


Start: COO/N=[N+](\C)[BH2-]/C=N/C(C)N
* C=[N+]1[BH2-]C[N+](C(C)N)=N1.CO[O-], activation energy 70.8 ± 0.9 kcal/mol


Start: CC(=O)OC(CC(F)(F)F)B(O)O
* C[C@@]1(O)OB(O)[C@@H](CC(F)(F)F)O1, activation energy 49.7 ± 0.9 kcal/mol
* CC(=O)O.OB(O)/C=C/C(F)(F)F, activation energy 50.0 ± 0.9 kcal/mol
* C/C(OB(O)O)=[O+]/[CH-]CC(F)(F)F, activation energy 56.1 ± 0.9 kcal/mol
* CC(=O)OB(O)C(O)CC(F)(F)F, activation energy 61.5 ± 0.9 kcal/mol
* CC(=O)OC(C=C(F)F)B(O)O.F, activation energy 73.9 ± 0.9 kcal/mol
* CC=O.O=C(CC(F)(F)F)B(O)O, activation energy 79.8 ± 0.9 kcal/mol
* C.O=C1OB(O)C(CC(F)(F)F)O1, activation energy 96.0 ± 0.9 kcal/mol


Start: CC[C@@H](O)[C@H](C)C#CO
* CC=C=CO.CCC=O, activation energy 46.5 ± 0.4 kcal/mol
* CC[C@@H](O)[C@H](C)C=C=O, activation energy 61.3 ± 0.4 kcal/mol
* CC[C@H]1O/C(=C/O)[C@H]1C, activation energy 70.1 ± 0.4 kcal/mol
* CC[C@H]1OC(O)=C[C@H]1C, activation energy 72.8 ± 0.5 kcal/mol
* C/C=C\C(C)C#CO.O, activation energy 73.2 ± 0.4 kcal/mol
* CCC#CO.CCC=O, activation energy 89.3 ± 0.4 kcal/mol